Calculated start, saddle point and product (gas phase, no zero-point energy; ±2 kJ/mol)

O=C/C=C/C1CO1.[BH4-] → B.O=C/C=C/CC[O-]

Reactant (Å):
C -0.8 0.0 -1.0
C 0.2 0.8 -1.4
C 0.4 1.1 -2.9
O 1.2 1.8 -3.4
C -1.1 -0.3 0.3
C -1.4 -1.7 0.7
O -2.4 -0.7 0.6
H -1.5 -0.3 -1.8
H 0.9 1.2 -0.7
H -0.4 0.6 -3.5
H -0.5 0.2 1.1
H -1.5 -2.4 -0.1
H -1.2 -2.1 1.6
B 1.7 0.2 2.1
H 0.7 -0.1 2.9
H 1.8 -0.7 1.2
H 2.7 0.3 2.8
H 1.4 1.3 1.6

Transition state (Å), 79 kJ/mol above it:
C -0.5 0.1 -0.8
C 0.2 1.2 -1.3
C 0.4 1.4 -2.7
O 0.9 2.3 -3.2
C -0.7 -0.3 0.6
C -1.6 -1.4 0.8
O -2.6 -0.6 0.3
H -0.9 -0.6 -1.6
H 0.6 1.9 -0.6
H -0.1 0.6 -3.3
H -0.7 0.5 1.3
H -1.4 -2.3 0.2
H -1.7 -1.7 1.8
B 1.7 -0.3 1.8
H 1.3 -0.6 2.9
H 0.8 -0.7 0.9
H 2.7 -0.9 1.4
H 1.8 0.9 1.6

Product (Å), at 14 kJ/mol:
C -0.4 0.2 -0.7
C 0.7 0.7 -1.3
C 0.6 1.1 -2.7
O 1.5 1.6 -3.3
C -0.6 -0.3 0.6
C -1.4 -1.7 0.6
O -2.6 -1.5 0.0
H -1.4 0.1 -1.3
H 1.6 0.8 -0.8
H -0.4 1.0 -3.2
H -1.2 0.3 1.3
H -0.7 -2.4 -0.0
H -1.4 -2.1 1.6
B 1.2 0.4 2.0
H 0.7 0.1 3.0
H 0.4 -0.6 1.1
H 2.2 -0.2 1.7
H 1.0 1.5 1.6

Bond lengths, start to saddle to product (Å; atoms in order): C5–O7 1.45, 1.87, 2.39; B14–H16 1.23, 1.28, 1.56; C5–H16 2.97, 1.63, 1.13